Isomers, calculated energies in eV (gas phase, no zero-point energy; best shapes found; ±0.02 eV)

isomer,energy
CC1=CCC(=O)[Si]1(C)P,0.00
C[C@]12CCC(=O)[Si@@]1(C)P2,0.32
CC1=CC[C@]2(O)P[Si@]12C,0.76
CC1=CC[C@H]2OP[Si@]12C,1.69

---

isomer,energy
C=NCC(C)(S)Cl,0.00
CN(C)CC(=S)Cl,0.38
CN1C[C@H](Cl)[C@@H]1S,0.46
CN1CC(S)(Cl)C1,0.63